Lowest calculated barriers found (gas phase, no zero-point energy; products apart; closed-shell steps only; machine-learned potential)

reactant: C[C@]1(ON)NCC[C@@H]1N
product: CC(=O)NCCC=N.N
reaction energy: -38.6 ± 0.6 kcal/mol
barrier: 49.0 ± 2.1 kcal/mol

reactant: C[C@]1(ON)NCC[C@@H]1N
product: CC1=NCCC1N.NO
reaction energy: 12.5 ± 0.6 kcal/mol
barrier: 52.0 ± 0.6 kcal/mol

reactant: C[C@]1(ON)NCC[C@@H]1N
product: CC1=C(N)CCN1.NO
reaction energy: 18.3 ± 0.6 kcal/mol
barrier: 52.9 ± 0.6 kcal/mol

reactant: C[C@]1(ON)NCC[C@@H]1N
product: CC(NCCC=N)ON
reaction energy: 16.8 ± 0.6 kcal/mol
barrier: 99.6 ± 0.6 kcal/mol